Computed reactions, easiest found (gas phase, no zero-point energy; products apart; closed-shell steps only)

Start: CCSC(C)(C=O)CS

| product | barrier (eV) | reaction energy (eV) | kind |
|---|---|---|---|
| C/C(=C/O)CS.CC=S | 1.97 ± 0.03 | 1.34 ± 0.03 |  |
| C=S.CCS/C(C)=C/O | 2.05 ± 0.03 | 1.59 ± 0.03 |  |
| C=C(C=O)CS.CCS | 2.81 ± 0.09 | 1.01 ± 0.03 |  |
| C=S.CCSC(C)C=O | 3.60 ± 0.03 | 1.29 ± 0.03 |  |

Start: CC(C)CSCCN

| product | barrier (eV) | reaction energy (eV) | kind |
|---|---|---|---|
| CC(C)CNCCS | 3.26 ± 0.02 | 0.20 ± 0.02 |  |
| C=N.CSCC(C)C | 3.45 ± 0.09 | 0.96 ± 0.02 |  |
| C=C(C)C.C=S.CN | 4.31 ± 0.09 | 2.13 ± 0.02 |  |

Start: CC(=O)[NH+]1C2CCC21

| product | barrier (eV) | reaction energy (eV) | kind |
|---|---|---|---|
| C[C]OC1CCC=[NH+]1 | 2.64 ± 0.03 | 1.03 ± 0.02 |  |

Start: C=NO[C@@H]1CC[C@@H](CC)C1=C

| product | barrier (eV) | reaction energy (eV) | kind |
|---|---|---|---|
| CCC1CCC=C1CCN=O | 1.51 ± 0.03 | 0.15 ± 0.03 | [3,3] sigmatropic shift |
| C#N.C=C1[C@H](CC)CC[C@H]1O | 2.34 ± 0.09 | -1.07 ± 0.03 | loss of hydrogen cyanide |
| C=C1C=CCC1CC.CN=O | 2.39 ± 0.03 | 1.07 ± 0.03 |  |
| [CH]NO[C@@H]1CC[C@@H](CC)C1=C | 3.43 ± 0.03 | 1.78 ± 0.03 | [1,2] hydrogen shift |